Calculated reactions and barriers (gas phase, electronic energies; products apart; closed-shell steps only; from a machine-learned potential)

reactant: CC=C=C=C[C:1](C)([CH3:2])[F:3]
product: CC=C=C=C[C:1](C)=[CH2:2].[FH:3]
bonds: broken C1–F3, C2–H4; formed F3–H4
barrier: 62.6 ± 0.7 kcal/mol
reaction energy: 11.8 ± 0.6 kcal/mol

reactant: CC=[C:1]=[C:2]=C[C:3](C)(C)[F:4]
product: C/C=[C:1](\[C:2]1=C[C:3]1(C)C)[F:4]
bonds: broken C3–F4; formed C1–F4, C2–C3
barrier: 69.8 ± 0.6 kcal/mol
reaction energy: 11.5 ± 0.6 kcal/mol

reactant: CC=[C:1]=[C:2]=C[C:3](C)(C)[F:4]
product: C/C=[C:1](/[C:2]1=C[C:3]1(C)C)[F:4]
bonds: broken C3–F4; formed C1–F4, C2–C3
barrier: 70.7 ± 0.6 kcal/mol
reaction energy: 11.0 ± 0.6 kcal/mol

reactant: CC(F)([CH:2]=C=C=[CH:1]C)[CH3:3]
product: C[C@]1(F)[C@@H:2](C#C[CH2:1]C)[CH2:3]1
bonds: broken C3–H4; formed C1–H4, C2–C3
barrier: 78.8 ± 0.6 kcal/mol
reaction energy: 3.8 ± 0.6 kcal/mol

* * *

reactant: C[C@H](O)[C@H:1]1[CH2:2][NH:3][S:4]1
product: CC(O)[CH:1]=[S:4].[CH2:2]=[NH:3]
bonds: broken C1–C2, N3–S4
barrier: 61.7 ± 2.1 kcal/mol
reaction energy: 10.1 ± 0.5 kcal/mol

* * *

reactant: S=C1SCO[C:2]1([OH:1])[F:3]
product: S=C1SCO[C:2]1=[O:1].[FH:3]
bonds: broken O1–H4, C2–F3; formed F3–H4
barrier: 38.9 ± 0.6 kcal/mol
reaction energy: 5.1 ± 0.6 kcal/mol

reactant: F[C:2]1([OH:1])C(=[S:6])[S:5][CH2:4][O:3]1
product: F[C:2](C(=[S:5])[SH:6])=[O:1].[O:3]=[CH2:4]
bonds: broken O1–H7, C2–O3, C4–S5; formed S6–H7
barrier: 50.0 ± 0.6 kcal/mol
reaction energy: 26.2 ± 0.6 kcal/mol

reactant: F[C:2]1([OH:1])C(=S)SC[O:3]1
product: F[C:2](C(=S)SC[OH:3])=[O:1]
bonds: broken O1–H4, C2–O3; formed O3–H4
barrier: 51.2 ± 0.6 kcal/mol
reaction energy: 8.8 ± 0.6 kcal/mol

reactant: F[C:2]1([OH:1])OCS[C:3]1=S
product: F[C:2](OCS[CH:3]=S)=[O:1]
bonds: broken O1–H4, C2–C3; formed C3–H4
barrier: 79.9 ± 0.6 kcal/mol
reaction energy: 2.0 ± 0.6 kcal/mol

reactant: O[C:1]1([F:2])C(=S)S[CH2:4][O:3]1
product: O[C:1](C(=S)S[CH2:4][F:2])=[O:3]
bonds: broken C1–F2, O3–C4; formed F2–C4
barrier: 81.0 ± 0.7 kcal/mol
reaction energy: 3.6 ± 0.6 kcal/mol

* * *

reactant: O=NC(C1=C[CH:2]1[SH:3])=[C:1]=O
product: O=NC(=C1C=[CH:2]1)[C:1](=O)[SH:3]
bonds: broken C2–S3; formed C1–S3
barrier: 26.0 ± 0.6 kcal/mol
reaction energy: -11.6 ± 0.6 kcal/mol

reactant: O=NC(C1=[CH:2][CH:3]1[SH:4])=[C:1]=O
product: O=[C:1]1/C(=N/[O-])C(=[CH2:2])[CH:3]=[S+:4]1
bonds: broken C2–C3, S4–H5; formed C1–S4, C2–H5
barrier: 50.2 ± 0.6 kcal/mol
reaction energy: -37.0 ± 0.7 kcal/mol

reactant: O=N[C:2](C1=CC1[SH:3])=[C:1]=O
product: O=N[C@@H:2]1C2=C[C@@H]2[S:3][C:1]1=O
bonds: broken S3–H4; formed C1–S3, C2–H4
barrier: 62.0 ± 0.6 kcal/mol
reaction energy: -6.6 ± 0.6 kcal/mol

* * *

reactant: C=C(C(=N)SC)[CH:1]([NH2:2])[OH:3]
product: C=C(C(=N)SC)[CH:1]=[O:3].[NH3:2]
bonds: broken C1–N2, O3–H4; formed N2–H4
barrier: 39.0 ± 0.6 kcal/mol
reaction energy: 9.3 ± 0.6 kcal/mol

reactant: C=[C:1](C(SC)=[NH:2])[CH:3](N)[OH:4]
product: C=[C:1]=C(SC)[NH2:2].N[CH:3]=[O:4]
bonds: broken C1–C3, O4–H5; formed N2–H5
barrier: 39.3 ± 0.6 kcal/mol
reaction energy: 23.6 ± 0.6 kcal/mol

reactant: C=C(C(=N)SC)[CH:1]([NH2:2])[OH:3]
product: C=C(C(=N)SC)[CH:1]=[NH:2].[OH2:3]
bonds: broken C1–O3, N2–H4; formed O3–H4
barrier: 52.5 ± 0.6 kcal/mol
reaction energy: 11.3 ± 0.6 kcal/mol

reactant: N=[C:2](C(C(N)O)=[CH2:1])[S:3][CH3:4]
product: N=[C:2]=C(C(N)O)[CH3:1].[S:3]=[CH2:4]
bonds: broken C2–S3, C4–H5; formed C1–H5
barrier: 55.7 ± 0.6 kcal/mol
reaction energy: 40.2 ± 0.6 kcal/mol

reactant: C=C(C(N)O)[C:1](=[NH:2])[S:3]C
product: C=C(C(N)O)[C:1]#[N:2].C[SH:3]
bonds: broken C1–S3, N2–H4; formed S3–H4
barrier: 63.6 ± 0.6 kcal/mol
reaction energy: 11.6 ± 0.6 kcal/mol

reactant: C=[C:1](C(=N)SC)[CH:2](N)[OH:3]
product: C=[CH:1]C(=N)SC.N[CH:2]=[O:3]
bonds: broken C1–C2, O3–H4; formed C1–H4
barrier: 69.5 ± 0.7 kcal/mol
reaction energy: 1.7 ± 0.6 kcal/mol

* * *

reactant: CN/C(=C/[CH3:1])[C:2](C)(C)[Br:3]
product: CNC(C=[CH2:1])=[C:2](C)C.[BrH:3]
bonds: broken C1–H4, C2–Br3; formed Br3–H4
barrier: 38.7 ± 0.7 kcal/mol
reaction energy: 18.9 ± 0.7 kcal/mol

reactant: CC(C)(Br)/C(=[CH:1]\C)[NH:2]C
product: CC(C)(Br)/C([CH2:1]C)=[N:2]\C
bonds: broken N2–H3; formed C1–H3
barrier: 63.4 ± 0.6 kcal/mol
reaction energy: -1.2 ± 0.6 kcal/mol